Easiest reactions found, calculated (gas phase, electronic energies; machine-learned potential)

Reactant: C=C(C=S)C(=C)CC
Product: C=C(CC)C1=CSC1
Reaction energy: -6 ± 2 kJ/mol
Barrier: 125 ± 2 kJ/mol

Reactant: C=C(C=S)C(=C)CC
Product: C=C1CSC(C)C1=C
Reaction energy: -61 ± 2 kJ/mol
Barrier: 236 ± 9 kJ/mol